Isomers, calculated energies in kcal/mol (electronic energies, gas phase; best shapes found; from a machine-learned potential, ±0.6 kcal/mol)

isomer,energy
CN(C)C(Br)(C=O)CN,0.0
C=N[C@@H](OC)[C@H](Br)CN,12.6
C/N=C(\CN)C(Br)OC,14.4
CO[C@@H]1N(C)[C@@]1(Br)CN,27.8